[R]CC(C)([O-])OC (dissociation): calculated barriers against R (gas phase, no zero-point energy; products in contact; lowest routes found; ±0.6 kcal/mol)

R = dimethylphosphino: COC(C)([O-])CP(C)C → COC(C)=O.[CH2-]P(C)C

R,barrier / kcal/mol,reaction energy / kcal/mol
carboxy,7,-1
formyl,7,-3
methoxycarbonyl,8,+1
acetyl,9,0
4-pyridyl,11,+4
cyano,13,+10
methylsulfonyl,15,+8
4-chlorophenyl,15,+11
phenyl,16,+12
4-fluorophenyl,18,+14
2-furyl,18,+16
2-thienyl,18,+14
ethynyl,19,+12
vinyl,19,+16
carbamoyl,20,+16
isopropenyl,21,+17
dimethylphosphino,22,+20
trifluoromethyl,22,+14
difluoromethyl,26,+25